Lowest calculated barriers found (gas phase, no zero-point energy; reactants and products apart; closed-shell steps only; machine-learned potential)

**C1=NNS1.S=C1N=C(Br)[C]N1**

| product | reaction energy (eV) | barrier (eV) |
|---|---|---|
| N=N/C=[S+]/c1[nH]c([S-])nc1Br | -2.15 ± 0.09 | -0.22 ± 0.03 |
| S=C1N=C(Br)C(N2N=CS2)N1 | -2.70 ± 0.03 | 0.17 ± 0.03 |
| [S-]c1nc(Br)c(C2N=[NH+]S2)[nH]1 | -1.44 ± 0.09 | 0.19 ± 0.09 |

---

**NOC1(F)COC1=S**

| product | reaction energy (eV) | barrier (eV) |
|---|---|---|
| C=C(F)ON.O=C=S | -0.86 ± 0.02 | 1.87 ± 0.09 |
| NS[C]OCC(=O)F | -0.55 ± 0.02 | 2.16 ± 0.09 |
| OCC1(F)ONC1=S | -0.03 ± 0.02 | 2.31 ± 0.02 |
| FC1=C(S)OC1.N=O | 2.52 ± 0.02 | 2.77 ± 0.02 |
| FC1COC(=S)NO1 | -0.77 ± 0.02 | 2.78 ± 0.02 |

---

**CC(=O)[C@@](C)(Br)[C@@H](C)O**

| product | reaction energy (eV) | barrier (eV) |
|---|---|---|
| C/C(O)=C(/C)Br.CC=O | 1.20 ± 0.03 | 1.66 ± 0.03 |
| Br.C=C(C(C)=O)C(C)O | 0.84 ± 0.03 | 2.34 ± 0.03 |
| C=CC(C)(Br)C(C)=O.O | 0.72 ± 0.03 | 3.18 ± 0.03 |

---

**C=CC1=C(Br)CC(C)=C1**

| product | reaction energy (eV) | barrier (eV) |
|---|---|---|
| C=CC1=CC(C)C=C1Br | 0.25 ± 0.03 | 1.50 ± 0.03 |
| C=CC1=CC(C)=CC1Br | 0.02 ± 0.03 | 1.56 ± 0.03 |
| C[C@@]12CC=C3[C@@H]1[C@@]3(Br)C2 | 3.19 ± 0.03 | 5.34 ± 0.03 |
| C=C1C2=C[C@@H](C)C[C@]12Br | 2.62 ± 0.03 | 5.62 ± 0.03 |